Calculated relative energies of isomers, kcal/mol (gas phase, electronic energies; best shapes found)

C=C(C)C(=O)CC(=O)CC  0.0
C=C1COC(CC)CC1=O  6.9 ± 0.4
C=C(CO)C(=O)/C=C/CC  16.4 ± 0.4
OC1=C2CCCC(C1)OC2  26.4 ± 0.4

CC1(O)COCC1=O  0.0
C[C@]1(O)CO[C@]12CO2  34.5 ± 0.3
C[C@]12CO[C@@]1(CO)O2  40.4 ± 0.3

O=CC=C=CCOc1ccccc1  0.0
C#C/C=C\OCOc1ccccc1  15.6 ± 0.5
C#C[C@H]1[C@H]2OCOC3=C[C@H]2C=C[C@@H]31  68.7 ± 0.6

CC1(C)BNCC=C1F  0.0
C/C=C(/F)C(C)(C)B=N  20.2 ± 0.6
B=NCCC(F)=C(C)C  27.8 ± 0.6
B=NC/C=C(/F)C(C)C  29.9 ± 0.6
BNC/C=C(/F)C(=C)C  30.2 ± 0.6

O=CC(CCl)CCl  0.0
C=CC(Cl)OCCl  16.1 ± 0.5
ClC/C=C\OCCl  20.6 ± 0.5

C[C@]1(F)CC(=O)C[C@H]1Cl  0.0
C[C@]1(F)C=C(O)[C@@H](Cl)C1  8.6 ± 0.6
C[C@]1(F)C=C(O)C[C@H]1Cl  9.8 ± 0.6
C[C@@H](Cl)[C@@](C)(F)C=C=O  20.8 ± 0.6

CS(=O)/C=C/OCN  0.0
C[S+](O)[CH-]C1OC1N  28.6 ± 0.6
[CH2-][S+](O)/C=C/OCN  29.5 ± 0.6
C[S+](O)/[C-]=C/OCN  36.7 ± 0.6

C=C(BC#CC)NC  0.0
CC#CB/C(C)=N\C  0.6 ± 0.6
C=C=C=[BH-]/C(C)=[NH+]\C  11.5 ± 0.6

C[C@H]1C/C(=N/F)[C@@H](N)C1  0.0
C[C@H]1C=C[C@@](N)(NF)C1  10.0 ± 0.6
C[C@H]1C[C@H]2N(F)[C@@]2(N)C1  20.0 ± 0.6

C=C(PO/C=C/O)N(C)CC  0.0
C=C([P-]/[O+]=C\CO)N(C)CC  28.7 ± 2.1
C=C([P-]OCC=[OH+])N(C)CC  33.7 ± 2.1